Easiest reactions found, calculated (gas phase, electronic energies; reactants and products apart; closed-shell steps only; machine-learned potential)

reaction, barrier, reaction energy (kcal/mol)
C=C(CC)C(=O)OC >> C/C=C1/CC1(O)OC  79.8 ± 0.3  49.3 ± 0.3
C=C(CC)C(=O)OC >> C=C.C=C=C(O)OC  88.6 ± 0.3  72.3 ± 0.3
C=C(CC)C(=O)OC >> C=C1CCC1(O)OC  99.1 ± 0.3  33.0 ± 0.3
CC[C@H](Br)[C@@H](C)S >> Br.CC/C=C(/C)S  52.0 ± 0.5  18.6 ± 0.5
CC[C@H](Br)[C@@H](C)S >> Br.C/C=C\C(C)S  56.1 ± 0.5  21.4 ± 0.5
CC[C@H](Br)[C@@H](C)S >> C=CC(Br)CC.S  69.5 ± 0.5  21.9 ± 0.5
CC[C@H](Br)[C@@H](C)S >> C/C=C(\Br)CC.S  71.9 ± 0.5  19.8 ± 0.5
CSNC(=C=O)/C(=C/O)CO >> C=C(C=O)C(=C=O)NSC.O  32.7 ± 0.8  -1.9 ± 0.8
CSNC(=C=O)/C(=C/O)CO >> C=S.N=C(C=O)/C(=C/O)CO  38.0 ± 0.8  5.5 ± 0.8
CSNC(=C=O)/C(=C/O)CO >> CS/N=C1\C(=O)[C@H](O)[C@@H]1CO  67.4 ± 0.9  -8.3 ± 0.8
CSNC(=C=O)/C(=C/O)CO >> C=S1=[NH+]C(=C(CO)CO)C=1[O-]  70.5 ± 2.2  26.4 ± 0.8
CSNC(=C=O)/C(=C/O)CO >> CS1#[N+]C(=C(CO)CO)C=1[O-]  72.2 ± 2.1  20.0 ± 0.8
C/C=C(\O)[SiH3].CC1=C(S)CC1 >> C[C@H]1CC[C@]1(S)[C@@H](C)C(=O)[SiH3]  31.6 ± 0.8  -26.1 ± 0.8
C/C=C(\O)[SiH3].CC1=C(S)CC1 >> C=C[C@](O)([SiH3])[C@@]1(S)CC[C@@H]1C  40.6 ± 0.8  -16.0 ± 0.8
C/C=C(\O)[SiH3].CC1=C(S)CC1 >> C/C=C(/[SiH3])O[C@]1(C)CC[C@H]1S  46.9 ± 0.8  -17.4 ± 0.8